Addition: 9 computed examples (electronic energies, gas phase; relative to separate molecules; closed-shell steps only; machine-learned potential)

(reaction energy, barrier; kcal/mol)
C=C=C1C2=CON12.COC([SiH3])Cl → C=C([SiH2]C(Cl)OC)C1=C2CON21: -45.3 ± 0.9, 21.2 ± 0.8
C=C1CCC1P.O/C=C(\O)S → O=C[C@@](O)(S)C[C@H]1CC[C@H]1P: -30.4 ± 0.8, 33.3 ± 0.8
C=C(N)CCC.CC(N)CO → CCC[C@@](C)(N)OC[C@@H](C)N: -16.9 ± 0.8, 37.2 ± 0.8
N#CC(=O)Cl.SC1(Cl)CNC1 → N=C(C(=O)Cl)N1CC(S)(Cl)C1: -24.4 ± 0.8, 37.4 ± 0.8
CC1C=C(Cl)O1.S=C1CSCO1 → CC1=C[C@@](Cl)(S[C@@H]2CSCO2)O1: -12.2 ± 0.8, 38.2 ± 0.9
Br[C@@H]1O[C@@H]2C[C@H]12.CC1=C(N=S)N(C)O1 → CN1O[C@](C)([C@H]2[C@H]3O[C@@H](Br)[C@H]32)/C1=N\S: -26.7 ± 2.2, 40.0 ± 2.2
C/C(O)=C(/P)Br.ONC(=S)Cl → C=C(O)[C@@](P)(Br)S[C@@H](Cl)NO: 3.1 ± 0.8, 40.5 ± 0.8
CCNC(F)Cl.[PH2]#[N+]/C=C/[S-] → CCN(S/C=C/NP)C(F)Cl: -13.8 ± 0.8, 52.3 ± 0.8
C/C=C/S.NC(O)SNO → CC[C@@H](S)N(O)S[C@H](N)O: -22.7 ± 0.7, 63.9 ± 2.1